Addition: 25 computed examples (electronic energies, gas phase; relative to separate molecules; closed-shell steps only)

(reaction energy, barrier; kcal/mol)
CBC.N#CCCCl → CB(C)/N=C/CCCl: -36.3 ± 0.6, 9.7 ± 0.6
C=P.CC#CCC#N → C=C=C(CC#N)PC: -30.4 ± 0.6, 14.5 ± 0.6
C=CCCC#N.O=CO → C=CCCC(=N)OC=O: 0.5 ± 0.6, 23.0 ± 0.6
Br.N#CCCC(=O)O → N#CCCC(O)(O)Br: 6.3 ± 0.6, 25.8 ± 0.6
O[SiH2]P.SC1=CC=CC1 → O[Si@H](P)[C@]1(S)C=CCC1: -28.7 ± 0.6, 26.1 ± 0.6
C#[N+][O-].N#CCCO → N#CCCO/C=N\O: -26.2 ± 0.6, 26.4 ± 0.6
Cl.N#CCC(N)=O → N=C(Cl)CC(N)=O: -2.3 ± 0.5, 31.2 ± 0.5
C1=CCC=C1.CS(=O)CC#N → C[S+]([CH-]C#N)OC1C=CCC1: 5.7 ± 0.8, 43.4 ± 0.8
C=CC(=C)C.N#CCC=O → C=CC(C)CN=C=CC=O: 2.5 ± 0.7, 43.7 ± 0.7
C=CC(=C)C.N#CCBr → C=CC(=C)C/N=C/CBr: -2.6 ± 0.6, 45.0 ± 0.6
N#CCC#N.c1c[nH]cn1 → N#CCC(=N)C1C=NC=N1: 4.3 ± 0.7, 45.7 ± 0.7
C=CC=C.N#CCS → C=CCCN=C=CS: 7.1 ± 0.6, 46.2 ± 0.6
C=CC(=C)C.CN(C)CC#N → C=C(C)CCN=C=CN(C)C: 12.0 ± 0.8, 47.8 ± 0.8
C=CN(C)C.N#CCC=O → CN(C)CCN=C=CC=O: 1.4 ± 0.7, 48.1 ± 0.7
C=CC=C.CN(C)CC#N → C=CCCN=C=CN(C)C: 11.9 ± 0.7, 48.6 ± 0.8
CS.N#CCC1CCC1 → CSC(=N)CC1CCC1: -9.1 ± 0.6, 49.2 ± 0.6
N#CC[SiH3].NO → N=C(C[SiH3])ON: -10.4 ± 0.4, 50.9 ± 0.4
C#CCCC#N.C=CO → C#CCC=C=NCCO: 10.8 ± 0.6, 53.5 ± 0.7
C=P.N#CCC(=O)O → C=P/N=C/CC(=O)O: -16.0 ± 0.6, 53.5 ± 0.6
N#CCc1ccc(F)cc1.O → N=C(O)Cc1ccc(F)cc1: -10.8 ± 0.8, 56.3 ± 0.8
BO.N#CCOc1ccccc1 → BOC1C=C(OCC#N)C=CC1: 18.4 ± 0.8, 60.4 ± 0.9
F.N#CCc1ccc(F)cc1 → N#CCC1(F)C=CC(F)=CC1: 19.4 ± 0.8, 62.7 ± 0.8
CS.N#CCO → C[SH+]C(=N)C[O-]: 62.6 ± 0.4, 66.2 ± 0.4
F.N#CCc1ccc(C#N)cc1 → N#CC[C@H]1C=CC(C#N)=C[C@@H]1F: 22.4 ± 0.8, 67.4 ± 0.8
CCO.C[Si](C)(C)CC#N → CC(O)C(=N)C[Si](C)(C)C: -7.5 ± 0.7, 96.0 ± 0.7